Calculated reaction energies (gas phase, electronic energies; reactants and products apart)

Start: C=CO.OCc1ccccc1
* OCC1=C[C@@H]2C=C[C@H]1[C@@H](O)C2, ΔE = 1.9 ± 0.5 kcal/mol  ([4+2] cycloaddition)
* OCC1=C[C@@H]2C=C[C@H]1C[C@H]2O, ΔE = 2.2 ± 0.5 kcal/mol  ([4+2] cycloaddition)
* C[C@@H](O)[C@@H]1C=CC=C/C1=C/O, ΔE = -3.9 ± 0.5 kcal/mol  (addition)
* O=CCC1CC=CC=C1CO, ΔE = 1.9 ± 0.5 kcal/mol  (addition)
* C=C(O)C1C=CCC(CO)=C1, ΔE = 7.4 ± 0.5 kcal/mol  (addition)
* C=COC1C=CC=C(CO)C1, ΔE = 17.9 ± 0.5 kcal/mol  (addition)

Start: C=CO.OCCF
* CC(O)OCCF, ΔE = -21.5 ± 0.5 kcal/mol  (addition)
* OCCOCCF, ΔE = -11.8 ± 0.5 kcal/mol  (addition)

Start: C=C(C)CO.C=CO
* CC(C)(CO)CC=O, ΔE = -32.6 ± 0.3 kcal/mol  (addition)
* CC(CO)CCC=O, ΔE = -33.0 ± 0.3 kcal/mol  (addition)
* C/C(=C\O)CC(C)O, ΔE = -28.6 ± 0.3 kcal/mol  (addition)
* C=C(CO)CC(C)O, ΔE = -22.1 ± 0.3 kcal/mol  (addition)
* C=C(C)CCC=O.O, ΔE = -20.8 ± 0.3 kcal/mol
* C=COC(C)(C)CO, ΔE = -17.8 ± 0.3 kcal/mol  (addition)
* C=CC(C)(CO)CO, ΔE = -18.8 ± 0.3 kcal/mol

Start: C=CO.O=C(O)CO
* CC(O)OC(=O)CO, ΔE = -23.3 ± 0.3 kcal/mol  (addition)
* O=CCC(O)(O)CO, ΔE = -11.3 ± 0.3 kcal/mol  (addition)
* CC(O)OCC(=O)O, ΔE = -21.4 ± 0.3 kcal/mol  (addition)
* CC(O)O/C(O)=C\O, ΔE = 6.4 ± 0.3 kcal/mol  (addition)
* O=C(CO)OCCO, ΔE = -11.3 ± 0.3 kcal/mol  (addition)
* OC1COCC1(O)O, ΔE = -4.9 ± 0.3 kcal/mol
* O/C=C(\O)OCCO, ΔE = 16.1 ± 0.3 kcal/mol  (addition)
* O=CCO.O[C]CO, ΔE = 67.6 ± 0.3 kcal/mol

Start: C=CO.COCO
* C=CO.C=O.CO, ΔE = 17.9 ± 0.3 kcal/mol  (loss of formaldehyde)
* COCOC(C)O, ΔE = -21.5 ± 0.3 kcal/mol  (addition)

Start: C[Si](C)(C)CO.O
* C.C[Si](C)(O)CO, ΔE = -26.3 ± 0.5 kcal/mol
* CO.C[Si](C)(C)O, ΔE = -27.1 ± 0.5 kcal/mol
* C[Si](C)(CO)CO.[H][H], ΔE = 30.5 ± 0.5 kcal/mol

Start: O.O=CCO
* OCC(O)O, ΔE = -12.2 ± 0.2 kcal/mol  (addition)
* O=C(O)CO.[H][H], ΔE = -1.4 ± 0.2 kcal/mol